Lowest calculated barriers found (gas phase, no zero-point energy; reactants and products apart; closed-shell steps only)

reaction, reaction energy, barrier (kcal/mol)
CCC(=O)C(F)C=O>>CC=C=O.O/C=C/F,39 ± 1,59 ± 1
CCC(=O)C(F)C=O>>C/C=C1\O[C@H](O)[C@@H]1F,18 ± 1,60 ± 1
CCC(=O)C(F)C=O>>CC/C(O)=C(\F)C=O,-2 ± 1,61 ± 1
CCC(=O)C(F)C=O>>C/C=C1\O[C@H](O)[C@H]1F,19 ± 1,63 ± 1
CCC(=O)C(F)C=O>>CCC(=O)/C(F)=C\O,-3 ± 1,66 ± 1
CCC(=O)C(F)C=O>>CCC(=O)C=C=O.F,1 ± 1,79 ± 1
CCO[C@H](C)[C@@](C)(F)[SiH3]>>C=C([SiH3])C(C)OCC.F,11 ± 1,52 ± 1
CCO[C@H](C)[C@@](C)(F)[SiH3]>>CCOC(C)C(C)=[SiH2].F,29 ± 1,71 ± 1
CCO[C@H](C)[C@@](C)(F)[SiH3]>>C=C.C[C@@H](O)[C@@](C)(F)[SiH3],17 ± 1,72 ± 1
CCO[C@H](C)[C@@](C)(F)[SiH3]>>CC.CC(=O)C(C)(F)[SiH3],0 ± 1,87 ± 1
CCO[C@H](C)[C@@](C)(F)[SiH3]>>C[C@@H]([SiH3])O[C@H](C)[C@@H](C)F,0 ± 1,91 ± 1
C=C=C/C(=C\N)CO>>C=C/C=C(\C=N)CO,-16 ± 1,26 ± 1
C=C=C/C(=C\N)CO>>Cc1cc(CO)c[nH]1,-44 ± 1,56 ± 1
C=C=C/C(=C\N)CO>>CC1=C/C(=C\N)CO1,-27 ± 1,57 ± 1
C=C=C/C(=C\N)CO>>C=C1CC1(C=N)CO,4 ± 1,69 ± 1
C=N[S+]([BH2-]/C(F)=N\SP)N(C)C>>BN(C)C.C=NS/C(F)=N\SP,-11 ± 1,80 ± 2
C/N=C1\NON1OC.OC1=NNC1>>C/N=C1\NON1OC.CNN=C=O,-16 ± 1,45 ± 1
CC(C)=NC=N.ClC1=CSC1>>CC1(C)N=CN[C@]2(Cl)CS[C@H]12,-46 ± 1,23 ± 1
CC(C)=NC=N.ClC1=CSC1>>CC(C)=NCNC1SC=C1Cl,-12 ± 1,50 ± 1
CC(C)=NC=N.ClC1=CSC1>>CC(C)/N=C\NC1SC=C1Cl,-17 ± 1,65 ± 1
CCC(C)(CC)[C@H](C)[C@H](C)Cl>>C=CC(C)C(C)(CC)CC.Cl,19 ± 1,54 ± 1
CCC(C)(CC)[C@H](C)[C@H](C)Cl>>C/C=C(/C)C(C)(CC)CC.Cl,19 ± 1,55 ± 1
CCC(C)(CC)[C@H](C)[C@H](C)Cl>>C=C(CC)[C@H](C)[C@H](C)Cl.CC,16 ± 1,111 ± 1
CC(C)=C(N=C=O)N(C)C>>CN(C)C1=NC(=O)C1(C)C,-1 ± 1,46 ± 1
CC(C)=C(N=C=O)N(C)C>>C=C(C)/C(=N\C=O)N(C)C,7 ± 1,48 ± 1
CC(C)=C(N=C=O)N(C)C>>C=[N+](C)C(/N=C\[O-])=C(C)C,36 ± 1,59 ± 1